Computed reactions, easiest found (gas phase, no zero-point energy; closed-shell steps only)

# C=C(C)c1ccnc(CC(C)=O)n1
1. C=C(C)C1=NC(CC(C)=O)=N[C]C1; ΔE = 69.0 ± 2.2 kcal/mol; barrier 96.1 ± 0.9 kcal/mol